Calculated reactions and barriers (electronic energies, gas phase; reactants and products apart; closed-shell steps only; from a machine-learned potential)

FC[C:3]1([O:2][NH2:1])C=CC[CH:4]=C1>>FC[C:3]1=C[CH2:4]CC=C1.[NH:1]=[O:2]
broken N1–H5, O2–C3; formed C4–H5
barrier 40.1 ± 0.7 kcal/mol; ΔE 25.4 ± 0.7 kcal/mol

N[O:1][C:2]1(CF)C=C[CH2:3]C=C1>>FC[c:2]1cc[cH:3]cc1.N[OH:1]
broken O1–C2, C3–H4; formed O1–H4
barrier 50.8 ± 0.8 kcal/mol; ΔE -17.1 ± 0.7 kcal/mol

NO[C:1]1([CH2:2]F)C=C[CH2:3]C=C1>>F[CH3:2].NO[c:1]1cc[cH:3]cc1
broken C1–C2, C3–H4; formed C2–H4
barrier 65.1 ± 0.7 kcal/mol; ΔE -10.2 ± 0.7 kcal/mol

FCC1(O[NH2:1])C=CC[CH:3]=[CH:2]1>>FC[C@]12C=CC[C@H:3]([NH:1]O1)[CH2:2]2
broken N1–H4; formed N1–C3, C2–H4
barrier 92.1 ± 0.7 kcal/mol; ΔE -10.1 ± 0.7 kcal/mol

CS(=O)([CH2:1]SSCOC(F)(F)F)=[O:2]>>CS(=O)(=[CH:1]SSCOC(F)(F)F)[OH:2]
broken C1–H3; formed O2–H3
barrier 56.9 ± 0.9 kcal/mol; ΔE 36.9 ± 0.9 kcal/mol

O=S(CSSCOC(F)(F)F)([CH3:1])=[O:2]>>O=S(CSSCOC(F)(F)F)(=[CH2:1])[OH:2]
broken C1–H3; formed O2–H3
barrier 65.3 ± 0.9 kcal/mol; ΔE 47.0 ± 0.9 kcal/mol

CS(=O)(=O)[CH2:1][S:2][S:3]COC(F)(F)F>>CS(=O)(=O)[CH:1]=[S:2].FC(F)(F)OC[SH:3]
broken C1–H4, S2–S3; formed S3–H4
barrier 65.3 ± 0.9 kcal/mol; ΔE 32.6 ± 0.9 kcal/mol

O=[S:3](=O)([CH2:1][S:2]SCOC(F)(F)F)[CH3:4]>>O=[S:3](=O)([CH2:1][CH3:4])[S:2]SCOC(F)(F)F
broken C1–S2, S3–C4; formed C1–C4, S2–S3
barrier 96.5 ± 1.0 kcal/mol; ΔE -5.5 ± 0.9 kcal/mol

ClC1=[CH:3]S[CH2:4]1.NC(CS)[CH:1]=[O:2]>>N[C@@H](CS)[C@H:1]([OH:2])[C@H:3]1S[CH:4]=C1Cl
broken C4–H5; formed C1–C3, O2–H5
barrier 30.0 ± 0.8 kcal/mol; ΔE -18.7 ± 0.8 kcal/mol

Cl[C:3]1=[CH:4]SC1.N[CH:1](C=[O:2])CS>>N/[C:1](=C/[O:2][C:3]1(Cl)CS[CH2:4]1)CS
broken C1–H5; formed O2–C3, H5–C4
barrier 39.1 ± 0.8 kcal/mol; ΔE -14.1 ± 0.8 kcal/mol

Cl[C:2]1=[CH:3]SC1.O=CC(CS)[NH2:1]>>O=C[C@H](CS)[NH:1][C@H:3]1SC[C@@H:2]1Cl
broken N1–H4; formed N1–C3, H4–C2
barrier 48.7 ± 0.8 kcal/mol; ΔE -25.0 ± 0.8 kcal/mol

FCOC[SiH3:3].SC(Cl)S[C:2]#[CH:1]>>FCOC[SiH2:3]/[CH:1]=[CH:2]/SC(S)Cl
broken Si3–H4; formed C1–Si3, C2–H4
barrier 53.6 ± 0.8 kcal/mol; ΔE -46.5 ± 0.8 kcal/mol

FCO[CH2:2][SiH3:3].SC(Cl)SC#[CH:1]>>FCO[CH2:2][C@@H:1]([C]S[C@H](S)Cl)[SiH3:3]
broken C2–Si3; formed C1–C2, C1–Si3
barrier 54.6 ± 0.8 kcal/mol; ΔE -4.3 ± 0.8 kcal/mol

C(=N/[C:2]1([Cl:3])CC1)/[CH3:1]>>C(N=[C:2]1CC1)=[CH2:1].[ClH:3]
broken C1–H4, C2–Cl3; formed Cl3–H4
barrier 48.9 ± 0.5 kcal/mol; ΔE 25.6 ± 0.5 kcal/mol

C/C=N\[C:1]1([Cl:2])[CH2:3][CH2:4]1>>C/C=N\[C:1]([CH2:3][Cl:2])=[CH2:4]
broken C1–Cl2, C3–C4; formed Cl2–C3
barrier 52.7 ± 0.5 kcal/mol; ΔE -12.0 ± 0.5 kcal/mol

Cl[C:2]1(/N=C\[CH3:1])C[CH2:3]1>>Cl/[C:2](C[CH3:3])=N\C=[CH2:1]
broken C1–H4, C2–C3; formed C3–H4
barrier 54.6 ± 0.5 kcal/mol; ΔE -18.5 ± 0.5 kcal/mol

C[S:1][S:2][CH2:3]Oc1ccccc1>>C[SH:1].c1ccc(O[CH:3]=[S:2])cc1
broken S1–S2, C3–H4; formed S1–H4
barrier 71.6 ± 2.2 kcal/mol; ΔE 17.9 ± 0.8 kcal/mol

c1ccc(OC[S:3][S:2][CH3:1])cc1>>[CH2:1]=[S:2].c1ccc(OC[SH:3])cc1
broken C1–H4, S2–S3; formed S3–H4
barrier 73.0 ± 0.8 kcal/mol; ΔE 32.3 ± 0.8 kcal/mol

CS[S:2][CH2:1]Oc1cccc[cH:3]1>>CS[S:2][c:3]1ccccc1O[CH3:1]
broken C1–S2, C3–H4; formed C1–H4, S2–C3
barrier 91.1 ± 2.2 kcal/mol; ΔE 0.2 ± 0.8 kcal/mol

c1cc[c:5]([O:4][CH2:1][S:2]S[CH3:3])cc1>>S(=[S:2])=[CH2:3].[CH2:1]=[O:4].c1cc[cH:5]cc1
broken C1–S2, C3–H6, O4–C5; formed C5–H6
barrier 95.6 ± 0.8 kcal/mol; ΔE 44.6 ± 0.8 kcal/mol

CSS[CH2:1][O:2][c:3]1ccccc1>>CSS[CH:1]=[O:2].c1cc[cH:3]cc1
broken C1–H4, O2–C3; formed C3–H4
barrier 100.1 ± 0.8 kcal/mol; ΔE 1.5 ± 0.8 kcal/mol

O=c1oo[c:1](=[S:2])s1.S/N=N\C[SH:3]>>O=C1OO[C:1]([SH:2])([S:3]C/N=N\S)S1
broken S3–H4; formed C1–S3, S2–H4
barrier 31.9 ± 0.8 kcal/mol; ΔE -5.3 ± 0.8 kcal/mol

O=c1oo[c:1](=[S:2])s1.S[CH2:3]/N=[N:4]\S>>O=C1OO[C:1]([SH:2])([N:4](S)/N=[CH:3]/S)S1
broken C3–H5; formed C1–N4, S2–H5
barrier 37.5 ± 0.9 kcal/mol; ΔE -6.0 ± 0.8 kcal/mol

CO[C:2](C)(C#[C:1]C)[CH2:3][PH2:4]>>CO[C:2](C)=C=[CH:1]C.[CH2:3]=[PH:4]
broken C2–C3, P4–H5; formed C1–H5
barrier 47.8 ± 0.6 kcal/mol; ΔE 23.5 ± 0.6 kcal/mol

C[C:1]#C[C:2](C)(CP)[O:3][CH3:4]>>C[CH:1]=C=[C:2](C)CP.[O:3]=[CH2:4]
broken C2–O3, C4–H5; formed C1–H5
barrier 49.3 ± 0.7 kcal/mol; ΔE 10.8 ± 0.7 kcal/mol

CC#C[C:1](C)([CH2:2]P)[O:3]C>>CC#C/[C:1](C)=[CH:2]\P.C[OH:3]
broken C1–O3, C2–H4; formed O3–H4
barrier 65.3 ± 0.6 kcal/mol; ΔE 12.3 ± 0.6 kcal/mol

CC#C[C:1](CP)([CH3:2])[O:3]C>>CC#C[C:1](CP)=[CH2:2].C[OH:3]
broken C1–O3, C2–H4; formed O3–H4
barrier 65.8 ± 0.6 kcal/mol; ΔE 14.4 ± 0.6 kcal/mol

CC#[C:1][C:2](C)(OC)[CH2:3]P>>CC#[CH:1].CO/[C:2](C)=[CH:3]/P
broken C1–C2, C3–H4; formed C1–H4
barrier 85.3 ± 0.6 kcal/mol; ΔE 18.5 ± 0.6 kcal/mol

O=C([C@H]1CO1)[C@:2]1([NH2:1])C[O:3]1>>O=C(C1CO1)[C:2](C[OH:3])=[NH:1]
broken N1–H4, C2–O3; formed O3–H4
barrier 34.0 ± 0.6 kcal/mol; ΔE -12.3 ± 0.7 kcal/mol

N[C@:1]1(C(=O)[C@@H]2CO2)[CH2:2][O:3]1>>N[C@@H:1](C(=O)[C@@H]1CO1)[CH:2]=[O:3]
broken C1–O3, C2–H4; formed C1–H4
barrier 35.8 ± 0.6 kcal/mol; ΔE -17.0 ± 0.6 kcal/mol

CSCC(C)(C)C(=C=C=[CH2:1])[OH:2]>>CSCC(C)(C)C(C#C[CH3:1])=[O:2]
broken O2–H3; formed C1–H3
barrier 44.2 ± 0.8 kcal/mol; ΔE -17.4 ± 0.8 kcal/mol

C=[C:1]=C=[C:2](O)[C:3](C)(CSC)[CH3:4]>>C=[CH:1]C#[C:2]O.CSC[C:3](C)=[CH2:4]
broken C2–C3, C4–H5; formed C1–H5
barrier 63.2 ± 0.8 kcal/mol; ΔE 28.6 ± 0.8 kcal/mol

CS[CH2:3]C(C)(C)[C:2](O)=C=C=[CH2:1]>>CS[C@H:3]1C(C)(C)[C@@:2]1(O)C#C[CH3:1]
broken C3–H4; formed C1–H4, C2–C3
barrier 67.9 ± 0.8 kcal/mol; ΔE 0.6 ± 0.8 kcal/mol

C=C=C=[C:1]([OH:2])[C:3](C)(C)CSC>>C=C=C=[C:1]=[O:2].CSC[CH:3](C)C
broken C1–C3, O2–H4; formed C3–H4
barrier 93.5 ± 0.8 kcal/mol; ΔE 17.2 ± 0.8 kcal/mol

C/C=C(\C)[CH:1]1[CH2:2][NH:3]1>>C/C=C(\C)[CH2:1][CH:2]=[NH:3]
broken C1–N3, C2–H4; formed C1–H4
barrier 54.2 ± 2.1 kcal/mol; ΔE -16.2 ± 0.5 kcal/mol

C/C(=[CH:1]\C)[CH:2]1[CH2:3][NH:4]1>>C/C([CH2:1]C)=[CH:2]/[CH:3]=[NH:4]
broken C2–N4, C3–H5; formed C1–H5
barrier 59.3 ± 2.1 kcal/mol; ΔE -19.1 ± 0.5 kcal/mol

C/C=C(\C)C1[CH2:1][NH:2]1>>C/C=C(\C)C1[CH-:1][NH2+:2]1
broken C1–H3; formed N2–H3
barrier 67.1 ± 0.5 kcal/mol; ΔE 51.3 ± 0.5 kcal/mol

C/C(=[CH:1]\C)[CH:2]1[CH2:3][NH:4]1>>C/C([CH2:1]C)=[CH:2]/[N:4]=[CH2:3]
broken C2–C3, N4–H5; formed C1–H5
barrier 68.0 ± 0.5 kcal/mol; ΔE -12.7 ± 0.5 kcal/mol

C[C@@H]1NC[CH2:1][C@:2]1(C)[Cl:3]>>C[C@@H]1NC[C@H:1]([Cl:3])[C@@H:2]1C
broken C1–H4, C2–Cl3; formed C1–Cl3, C2–H4
barrier 64.9 ± 0.6 kcal/mol; ΔE 5.0 ± 0.6 kcal/mol

C[C@]1(Cl)CC[NH:3][C@H:2]1[CH3:1]>>CC1(Cl)CC[N:3]=[CH:2]1.[CH4:1]
broken C1–C2, N3–H4; formed C1–H4
barrier 86.4 ± 2.1 kcal/mol; ΔE 14.1 ± 0.6 kcal/mol

C[C@:3]1(Cl)CCN[C@H:2]1[CH3:1]>>C[C:3]1(Cl)CCN[CH2:2][CH2:1]1
broken C1–H4, C2–C3; formed C1–C3, C2–H4
barrier 122.7 ± 2.1 kcal/mol; ΔE -2.8 ± 0.6 kcal/mol